Calculated reactions, lowest barriers found (gas phase, no zero-point energy; products apart; machine-learned potential, ±0.5 kcal/mol)

From O=C(S)CCCO
- OCCCC(O)=S: barrier 31.7 kcal/mol; energy change +2.8 kcal/mol  ([1,3] hydrogen shift)
- OC1(S)CCCO1: barrier 41.8 kcal/mol; energy change +2.7 kcal/mol
- O=C=CCCO.S: barrier 67.4 kcal/mol; energy change +31.5 kcal/mol  (loss of hydrogen sulfide)
- CCCO.O=C=S: barrier 73.1 kcal/mol; energy change -5.4 kcal/mol
- C=CCC(=O)S.O: barrier 73.4 kcal/mol; energy change +13.8 kcal/mol  (loss of water)
- OCC/C=C(\O)S: barrier 73.9 kcal/mol; energy change +14.7 kcal/mol  ([1,3] hydrogen shift)